Calculated reaction energies (electronic energies, gas phase; products apart; closed-shell steps only; from a machine-learned potential)

# C=CC(=O)[SiH](Cl)OC
  C/C=C1/O[Si]1(Cl)OC   ΔE = -0.14 ± 0.02 eV
  CO[SiH](Cl)C1=CCO1   ΔE = 0.95 ± 0.02 eV
  C=C/C(O)=[Si](/Cl)OC   ΔE = 1.42 ± 0.09 eV
  C/C=C1\OCO[SiH]1Cl   ΔE = -0.31 ± 0.02 eV
  C=C=C(O)[SiH](Cl)OC   ΔE = 0.81 ± 0.02 eV

---

# C=C(O)C(CN)COC
  C=N.COC/C=C(/C)O   ΔE = 0.77 ± 0.03 eV
  COCC(CN)C(C)=O   ΔE = -0.50 ± 0.03 eV
  C=C(O)C(=C)COC.N   ΔE = 0.51 ± 0.03 eV
  C=C=C(CN)COC.O   ΔE = 1.22 ± 0.03 eV
  C=C=O.COCCCN   ΔE = 0.73 ± 0.03 eV
  C=C(O)CCOC.C=N   ΔE = 0.86 ± 0.03 eV
  C=C1COCC1CN.O   ΔE = -0.06 ± 0.03 eV

---

# N#COC(=S)Br
  N#CSC(=O)Br   ΔE = -1.21 ± 0.02 eV
  O=C=NBr.[C-]#[S+]   ΔE = 1.48 ± 0.02 eV
  O=C=NC(=S)Br   ΔE = -1.28 ± 0.02 eV
  N#CBr.O=C=S   ΔE = -1.39 ± 0.02 eV
  N#COS[C]Br   ΔE = 1.41 ± 0.02 eV

---

# CC/C(F)=C(\N)Cl
  CCC(F)=C=N.Cl   ΔE = 1.28 ± 0.02 eV
  CCC(F)C(=N)Cl   ΔE = -0.33 ± 0.02 eV
  C.C=C(F)C(=N)Cl   ΔE = 0.62 ± 0.02 eV

---

# C/C=C1/OCN=C1C
  CCc1ocnc1C   ΔE = -0.71 ± 0.02 eV

---

# OCSC/N=N/O
  O=NNCSCO   ΔE = 0.03 ± 0.02 eV
  C=NNO.OC=S   ΔE = 0.93 ± 0.02 eV
  C=O.O/N=N/CS   ΔE = 0.85 ± 0.02 eV
  C=NN(O)SCO   ΔE = 1.05 ± 0.02 eV
  C=NN=O.OCS   ΔE = 1.44 ± 0.02 eV
  OCS/C=N\NO   ΔE = 0.58 ± 0.02 eV

---

# CO/C(C#CO)=N/C(=O)O
  CO/C(C=C=O)=N/C(=O)O   ΔE = -1.64 ± 0.03 eV
  COC1=C=C(O)OC(O)=N1   ΔE = 0.24 ± 0.03 eV
  COC(=N)C#CO.O=C=O   ΔE = -0.25 ± 0.03 eV

---

# C#CN=C=CC#COC
  COC1=C=C[C]N=C=C1   ΔE = 0.69 ± 0.03 eV
  C=C=NC#CC#COC   ΔE = -0.32 ± 0.03 eV
  C#C[C]OC.[C-]#[N+]C#C   ΔE = 2.38 ± 0.03 eV

---

# CO[C@H]1C(=O)[C@]1(C)S
  CO/C=C(\C)S.[C-]#[O+]   ΔE = -1.01 ± 0.02 eV
  CO/C(C=O)=C(\C)S   ΔE = -1.23 ± 0.02 eV

---

# CCC(C)(CS)SN
  CC/C(C)=C\S.[NH3+][S-]   ΔE = 1.67 ± 0.03 eV
  C=S.CCC(C)SN   ΔE = 1.24 ± 0.02 eV

---

# C=C=COC(CC)C(=C)O
  C=C(C=O)C/C(O)=C/CC   ΔE = -1.57 ± 0.02 eV
  C=C/C=[O+]\[C-](CC)C(=C)O   ΔE = 1.07 ± 0.09 eV
  C=C1COC(CC)C(=C)O1   ΔE = -0.95 ± 0.02 eV

---

# C=C=C1[C@H](N)C[Si@@H]1N
  CC#C[SiH](N)CC=N   ΔE = -0.59 ± 0.02 eV
  CC#CC(N)C[SiH]=N   ΔE = 1.23 ± 0.02 eV
  N[C@@H]1CC#C[Si@@H](N)C1   ΔE = -0.14 ± 0.02 eV
  C=C=C([SiH]=N)C(C)N   ΔE = 0.96 ± 0.02 eV